Calculated reactions, lowest barriers found (gas phase, no zero-point energy; products apart)

Start: O=C1SCC12CP2F
* FP1CC2=C(O1)SC2, activation energy 166 ± 2 kJ/mol, energy change +8 ± 2 kJ/mol  ([1,3] shift of a group)
* O=C1SC=C1CPF, activation energy 241 ± 3 kJ/mol, energy change +60 ± 2 kJ/mol
* OC1=C(/C=P/F)CS1, activation energy 242 ± 2 kJ/mol, energy change +81 ± 2 kJ/mol
* C=C1CP1F.O=C=S, activation energy 243 ± 2 kJ/mol, energy change +56 ± 2 kJ/mol  (retro-[2+2] cycloaddition)
* O=C=C1CSP(F)C1, activation energy 246 ± 2 kJ/mol, energy change -54 ± 2 kJ/mol
* C=S.O=C=C1CP1F, activation energy 261 ± 2 kJ/mol, energy change +200 ± 2 kJ/mol  (retro-[2+2] cycloaddition)
* C=P(F)=C1CSC1=O, activation energy 265 ± 9 kJ/mol, energy change +150 ± 2 kJ/mol  (ring opening)
* O=CC1(C=S)CP1F, activation energy 335 ± 2 kJ/mol, energy change +59 ± 2 kJ/mol